Computed reactions, easiest found (gas phase, no zero-point energy; reactants and products apart; closed-shell steps only; machine-learned potential)

{"reactant": "C/C=C(/Cl)C(C)(F)OC", "reactions_kj_mol": [{"product": "C=O.CC/C(Cl)=C(/C)F", "barrier": 226, "reaction_energy": 66, "error": 3, "type": "loss of formaldehyde"}, {"product": "C=C/C(Cl)=C(/C)F.CO", "barrier": 280, "reaction_energy": 89, "error": 3, "type": "loss of methanol"}]}

* * *

{"reactant": "C/N=C/C1NS1.CC(F)C#N", "reactions_kj_mol": [{"product": "CN[C@H](N=C=C(C)F)[C@@H]1NS1", "barrier": 152, "reaction_energy": 63, "error": 3, "type": "addition"}]}

* * *

{"reactant": "O=C(F)CC1CCC1", "reactions_kj_mol": [{"product": "F.O=C=CC1CCC1", "barrier": 259, "reaction_energy": 134, "error": 2, "type": "loss of hydrogen fluoride"}, {"product": "C=C.C=CCC(=O)F", "barrier": 288, "reaction_energy": 100, "error": 9, "type": "retro-[2+2] cycloaddition"}, {"product": "C1=CCC1.C=C(O)F", "barrier": 301, "reaction_energy": 222, "error": 2}, {"product": "C=CCCCC(=O)F", "barrier": 328, "reaction_energy": -15, "error": 9}, {"product": "O/C(F)=C/C1CCC1", "barrier": 334, "reaction_energy": 102, "error": 2, "type": "[1,3] hydrogen shift"}, {"product": "C=CC(C)CC(=O)F", "barrier": 335, "reaction_energy": -15, "error": 9}, {"product": "O/C(F)=C\\C1CCC1", "barrier": 349, "reaction_energy": 101, "error": 2, "type": "[1,3] hydrogen shift"}, {"product": "O[C@]1(F)C[C@@H]2C[C@H]1C2", "barrier": 371, "reaction_energy": 33, "error": 2}, {"product": "FCC1CCC1.[C-]#[O+]", "barrier": 391, "reaction_energy": 89, "error": 2, "type": "loss of carbon monoxide"}]}

* * *

{"reactant": "C=CCOC#CSN=C", "reactions_kj_mol": [{"product": "C=CCC(=C=O)SN=C", "barrier": 60, "reaction_energy": -179, "error": 3, "type": "[3,3] sigmatropic shift"}, {"product": "C=NSC(=C=O)C1CC1", "barrier": 169, "reaction_energy": -159, "error": 3}]}

* * *

{"reactant": "C1=CCCPC=1.CC1CC=NN1", "reactions_kj_mol": [{"product": "C[C@H]1C[C@@H]([C@@H]2C=CCCP2)N=N1", "barrier": 85, "reaction_energy": -232, "error": 4, "type": "addition"}]}

* * *

{"reactant": "CC(=O)F.[N-]=[N+]=N", "reactions_kj_mol": [{"product": "CC(O)(F)N=[N+]=[N-]", "barrier": 127, "reaction_energy": -12, "error": 2, "type": "addition"}, {"product": "CC(=O)N=[N+]=[N-].F", "barrier": 145, "reaction_energy": -12, "error": 2}, {"product": "CC(F)ON=[N+]=[N-]", "barrier": 295, "reaction_energy": 187, "error": 2, "type": "addition"}, {"product": "CN(N=N)C(=O)F", "barrier": 321, "reaction_energy": -28, "error": 2}]}